Calculated reaction path (gas phase, electronic energies; ±0.03 eV)

N=CNC(/C=C\F)C(=N)Br → N=CNC(F)/C=C/C(=N)Br ([3,3] sigmatropic shift)

Start (Å)
N -0.10 -1.38 1.79
C 0.82 -1.58 0.93
N 1.11 -0.69 -0.06
C 0.30 0.46 -0.44
C -1.15 0.12 -0.64
C -1.76 0.25 -1.81
F -1.12 0.66 -2.91
C 0.44 1.61 0.55
N 0.77 1.61 1.75
Br -0.01 3.28 -0.28
H -0.14 -2.15 2.45
H 1.48 -2.45 0.92
H 1.83 -0.96 -0.71
H 0.71 0.81 -1.39
H -1.72 -0.22 0.21
H -2.80 0.04 -2.00
H 0.92 0.65 2.07

Saddle point (Å), 1.95 eV above the start
N -0.66 -1.94 0.39
C 0.62 -1.67 0.16
N 1.14 -0.50 0.55
C 0.17 0.91 -0.28
C -1.17 0.57 -0.12
C -1.59 -0.63 -0.66
F -1.11 -0.97 -1.88
C 0.68 2.10 0.46
N 1.03 2.18 1.66
Br 0.71 3.67 -0.63
H -0.89 -2.82 -0.06
H 1.24 -2.35 -0.42
H 2.09 -0.42 0.19
H 0.61 0.78 -1.26
H -1.69 0.89 0.78
H -2.59 -1.01 -0.51
H 0.98 1.24 2.06

Product (Å), -0.22 eV from the start
N -0.72 -1.97 0.03
C 0.48 -2.19 0.67
N 1.34 -1.27 0.89
C -0.14 1.52 -0.70
C -0.63 0.46 -0.05
C -1.04 -0.80 -0.72
F -0.46 -0.86 -1.99
C 0.29 2.71 0.04
N 0.91 2.77 1.14
Br -0.18 4.35 -0.82
H -1.21 -2.80 -0.24
H 0.60 -3.23 0.98
H 2.13 -1.65 1.40
H -0.02 1.51 -1.78
H -0.78 0.50 1.02
H -2.11 -0.81 -0.89
H 1.13 1.82 1.45

Bond lengths, start to saddle to product (Å; atoms in order): N3–C4 1.45, 1.90, 3.53; N1–C6 4.28, 1.92, 1.42